Easiest reactions found, calculated (gas phase, electronic energies; reactants and products apart; closed-shell steps only; machine-learned potential)

Start: CC1O/C1=C\N.CCC1=CC1=N
  CCC1=C2N[C@]3(O[C@@H]3C)[C@H](N)[C@H]12   activation energy 28.5 ± 0.8 kcal/mol, ΔE -21.4 ± 0.8 kcal/mol  ([4+2] cycloaddition)
  CCC1=C[C@]1(N)[C@@]1(C=N)O[C@@H]1C   activation energy 30.4 ± 0.8 kcal/mol, ΔE -34.3 ± 0.8 kcal/mol  (addition)

* * *

Start: CCSNOC.[BH2-]1C2NNC[NH+]12
  CCSNO.C[BH-]1C2NNC[NH+]12   activation energy 75.8 ± 0.8 kcal/mol, ΔE -24.8 ± 0.8 kcal/mol

* * *

Start: C[BH2-]C=C=[N+](C)C
  CB/C=C/N(C)C   activation energy 6.6 ± 0.5 kcal/mol, ΔE -48.9 ± 0.5 kcal/mol  ([1,3] hydrogen shift)
  CBC[C]N(C)C   activation energy 10.1 ± 0.5 kcal/mol, ΔE -4.0 ± 0.5 kcal/mol  ([1,2] hydrogen shift)
  BC(C)[C]N(C)C   activation energy 23.7 ± 0.5 kcal/mol, ΔE 9.2 ± 0.5 kcal/mol  ([1,2] shift of a group)
  B/C=C(\C)N(C)C   activation energy 24.1 ± 0.5 kcal/mol, ΔE -38.0 ± 0.5 kcal/mol  ([1,3] shift of a group)
  CBC#CN(C)C.[H][H]   activation energy 27.2 ± 0.5 kcal/mol, ΔE -0.5 ± 0.5 kcal/mol  (loss of hydrogen)
  BC#CN(C)C.C   activation energy 34.2 ± 0.5 kcal/mol, ΔE -6.0 ± 0.5 kcal/mol  (loss of methane)
  C[N+](C)=CC1[BH2-]C1   activation energy 36.2 ± 0.5 kcal/mol, ΔE -30.2 ± 0.5 kcal/mol

* * *

Start: OCCCCN1CC1O
  O=CCNCCCCO   activation energy 41.6 ± 0.6 kcal/mol, ΔE -16.3 ± 0.6 kcal/mol
  [CH2-]/[N+](=C\O)CCCCO   activation energy 49.9 ± 0.6 kcal/mol, ΔE 22.4 ± 0.6 kcal/mol  (ring opening)
  OCCC/C=N/CCO   activation energy 53.2 ± 0.6 kcal/mol, ΔE -15.4 ± 0.6 kcal/mol
  C=CCCN1CC1O.O   activation energy 71.4 ± 0.6 kcal/mol, ΔE 11.5 ± 0.6 kcal/mol  (loss of water)

* * *

Start: B[C@H](C)C[C@@H](C)CC=C
  C=CCC(C)CCBC   activation energy 45.8 ± 0.6 kcal/mol, ΔE -9.5 ± 0.6 kcal/mol
  BC(C)CC=C.C=CC   activation energy 66.1 ± 0.6 kcal/mol, ΔE 27.3 ± 0.6 kcal/mol  (loss of propene)
  BC(C)C.C=CCC=C   activation energy 120.0 ± 0.7 kcal/mol, ΔE 28.9 ± 0.6 kcal/mol

* * *

Start: C/C(Cl)=N/CN.OC(Br)=C=S
  CC(Cl)(NCN)C(=S)C(=O)Br   activation energy 3.3 ± 0.8 kcal/mol, ΔE -39.7 ± 0.8 kcal/mol  (addition)
  CC(Cl)(/N=C/N)S/C=C(/O)Br   activation energy 12.2 ± 0.8 kcal/mol, ΔE -39.8 ± 0.8 kcal/mol  (addition)

* * *

Start: C=C(C)C(C#N)(CC)CS
  C=S.CCC(C#N)=C(C)C   activation energy 39.1 ± 0.7 kcal/mol, ΔE 21.9 ± 0.7 kcal/mol
  CCC1(C#N)CSC1(C)C   activation energy 50.8 ± 2.1 kcal/mol, ΔE -5.7 ± 0.7 kcal/mol
  C=C(C)C(=C=N)CC.C=S   activation energy 53.5 ± 0.7 kcal/mol, ΔE 49.2 ± 0.7 kcal/mol
  C=C(C)C1(CC)[C]NSC1   activation energy 61.0 ± 0.7 kcal/mol, ΔE 42.6 ± 0.7 kcal/mol
  C=C.C=C(C)C(=C=N)CS   activation energy 72.5 ± 0.7 kcal/mol, ΔE 48.6 ± 0.7 kcal/mol  (loss of ethylene)
  C=C(C)C1(CS)[C]NCC1   activation energy 94.1 ± 0.7 kcal/mol, ΔE 39.3 ± 0.7 kcal/mol

* * *

Start: C=C=C(C)C(=S)OC
  C#C/C(C)=C(\S)OC   activation energy 42.9 ± 0.6 kcal/mol, ΔE 17.4 ± 0.6 kcal/mol  ([1,5] hydrogen shift)
  C=C=C(C)C(=O)SC   activation energy 50.9 ± 0.6 kcal/mol, ΔE -14.1 ± 0.6 kcal/mol  ([1,3] shift of a group)
  C=CC(C)=C=S.C=O   activation energy 51.7 ± 0.6 kcal/mol, ΔE 16.1 ± 0.6 kcal/mol  (loss of formaldehyde)

* * *

Start: NC1C(F)=C1Br.NS/C(N)=C/O
  N=C(SN)[C@H](O)[C@]1(F)[C@@H](Br)[C@H]1N   activation energy 17.6 ± 0.8 kcal/mol, ΔE -58.1 ± 0.8 kcal/mol  (addition)
  N=C(SN)[C@H](O)[C@]1(Br)[C@@H](N)[C@H]1F   activation energy 17.7 ± 0.8 kcal/mol, ΔE -56.5 ± 0.9 kcal/mol  (addition)

* * *

Start: C=NC/N=C\Cl.NCC1C=NC1
  C=NCNC(Cl)N1C=C(CN)C1   activation energy 37.7 ± 0.8 kcal/mol, ΔE -10.8 ± 0.8 kcal/mol  (addition)

* * *

Start: C/N=C(/C)C1(OB(C)C)CC1
  C=C(NC)C1(OB(C)C)CC1   activation energy 65.5 ± 0.8 kcal/mol, ΔE -0.1 ± 0.8 kcal/mol  ([1,3] hydrogen shift)

* * *

Start: COC(N)C(=S)CCNN
  CO[C@H](N)[C@]1([S-])CCN[NH2+]1   activation energy 10.1 ± 0.7 kcal/mol, ΔE -2.4 ± 0.7 kcal/mol  (ring closure (ring of 5))
  CO.N=CC(=S)CCNN   activation energy 62.1 ± 0.7 kcal/mol, ΔE 15.6 ± 0.7 kcal/mol  (loss of methanol)
  CO[C@H](N)[C@H]1CCN(N)S1   activation energy 65.4 ± 0.7 kcal/mol, ΔE -8.2 ± 0.7 kcal/mol
  CO/C(N)=C(/S)CCNN   activation energy 65.9 ± 0.7 kcal/mol, ΔE -2.5 ± 0.7 kcal/mol  ([1,3] hydrogen shift)